Computed reactions and barriers (electronic energies, gas phase; reactants and products apart; ±0.6 kcal/mol)

reactant: CCC(F)[S:1][CH2:2][NH2:3]
product: CCC(F)[SH:1].[CH2:2]=[NH:3]
bonds: broken S1–C2, N3–H4; formed S1–H4
barrier: 47 kcal/mol
reaction energy: 24 kcal/mol

reactant: C[CH2:1][CH:2](SCN)[F:3]
product: C/[CH:1]=[CH:2]/SCN.[FH:3]
bonds: broken C1–H4, C2–F3; formed F3–H4
barrier: 57 kcal/mol
reaction energy: 13 kcal/mol

reactant: CC[CH:1](F)[S:2][CH2:3]N
product: CC[C:1](F)=[S:2].N[CH3:3]
bonds: broken C1–H4, S2–C3; formed C3–H4
barrier: 59 kcal/mol
reaction energy: 17 kcal/mol

reactant: CC[CH:1](F)[S:2]C[NH2:3]
product: CC[CH:1](F)[NH2+:3]C[S-:2]
bonds: broken C1–S2; formed C1–N3
barrier: 69 kcal/mol
reaction energy: 27 kcal/mol

reactant: C[CH2:1][CH:2](F)[S:3]CN
product: C/[CH:1]=[CH:2]\F.NC[SH:3]
bonds: broken C1–H4, C2–S3; formed S3–H4
barrier: 79 kcal/mol
reaction energy: 25 kcal/mol


reactant: FC1([CH:4]=[O:3])NS1.NNC([NH2:1])=[S:2]
product: NNC(=[NH:1])[S:2][C@@H:4]([C@@]1(F)NS1)[OH:3]
bonds: broken N1–H5; formed S2–C4, H5–O3
barrier: 8 kcal/mol
reaction energy: -5 kcal/mol

reactant: FC1([CH:4]=[O:3])NS1.NC([NH:1]N)=[S:2]
product: N/C(=[N:1]\N)[S:2][C@H:4]([C@@]1(F)NS1)[OH:3]
bonds: broken N1–H5; formed S2–C4, H5–O3
barrier: 10 kcal/mol
reaction energy: -9 kcal/mol

reactant: FC1([CH:3]=[O:2])NS1.NNC(=S)[NH2:1]
product: NNC(=S)[NH:1][C@@H:3]([C@@]1(F)NS1)[OH:2]
bonds: broken N1–H4; formed N1–C3, H4–O2
barrier: 42 kcal/mol
reaction energy: -16 kcal/mol


reactant: COC[NH:1][CH:2](CO)[NH2:3]
product: COC/[N:1]=[CH:2]/CO.[NH3:3]
bonds: broken N1–H4, C2–N3; formed N3–H4
barrier: 51 kcal/mol
reaction energy: 13 kcal/mol

reactant: C[O:1][CH2:2][NH:3]C(N)CO
product: C[OH:1].NC(CO)[N:3]=[CH2:2]
bonds: broken O1–C2, N3–H4; formed O1–H4
barrier: 60 kcal/mol
reaction energy: 17 kcal/mol

reactant: COC[NH:1][CH:2](CO)[NH2:3]
product: COC[NH2:1].OC[CH:2]=[NH:3]
bonds: broken N1–C2, N3–H4; formed N1–H4
barrier: 63 kcal/mol
reaction energy: 16 kcal/mol

reactant: COCN[CH:1](N)[CH2:2][OH:3]
product: COCN[C:1](N)=[CH2:2].[OH2:3]
bonds: broken C1–H4, C2–O3; formed O3–H4
barrier: 82 kcal/mol
reaction energy: 7 kcal/mol